Addition, calculated reaction energy (gas phase, no zero-point energy; relative to separate molecules; closed-shell steps only; ±0.6 kcal/mol)

reaction energy in kcal/mol
- COC[SiH3].O=[O+][O-] → COC[SiH2]OOO: -77
- COCNC(C)=O.O=[O+][O-] → COCN(OOO)C(C)=O: -11
- COCCC(=O)O.Oc1ccccc1 → COCCC(O)(O)C1C=CC=CC1=O: 18
- C=C(C)COC.F → COCC(C)(C)F: -18
- C=CC=C.COCCF → C=CCCCOCCF: -21
- C=CC(=C)C.COCC(N)=O → C=C[C@@H](C)C[C@@H](OC)C(N)=O: -20